[1,3] hydrogen shift: 10 computed examples (electronic energies, gas phase; closed-shell steps only; from a machine-learned potential)

(barrier; kJ/mol)
C=C1CC(C)C(=C)ON1 | C=C1ON=C(C)CC1C | 224 ± 3
CC(=O)SCC(N)=O | CC(=O)S/C=C(\[NH3+])[O-] | 314 ± 2
N=NC(N)[SiH2]CN | NC[SiH2]/C(N)=N\N | 229 ± 2
CSC(=O)CNC(C)=O | CSC(=O)C/N=C(\C)O | 198 ± 3
CCCSC(=O)CS | CCCS/C(O)=C\S | 279 ± 2
CC(=O)OCSC(=O)CC#N | CC(=O)OCS/C(O)=C/C#N | 279 ± 3
CC/C=C(\O)C(C)=O | C=C(O)/C(O)=C/CC | 293 ± 1
CC(=O)CSC(C)=O | C=C(O)SCC(C)=O | 297 ± 2
CON(C)C/C(C)=N\O | CON(C)CC(C)N=O | 368 ± 3
CCSC(=O)CC#N | CCS/C(O)=C/C#N | 263 ± 2